Computed reactions and their energies (electronic energies, gas phase; relative to separate molecules; products in contact; machine-learned potential)

Reactions of C1=COCO1.C[C@@H]1S[C@@]1(F)S

| product | reaction energy (kcal/mol) |
|---|---|
| C[C@@H](C(F)=S)[C@H]1OCO[C@H]1S | -36.2 ± 0.8 |

Reactions of COC/[O+]=C\[SiH3]

| product | reaction energy (kcal/mol) |
|---|---|
| C=O.C=[O+]C[SiH3] | 7.7 ± 0.4 |

Reactions of CC(=O)c1ccc(C(F)(F)F)cc1.Cl

| product | reaction energy (kcal/mol) |
|---|---|
| CC(O)(Cl)c1ccc(C(F)(F)F)cc1 | -5.4 ± 1.0 |
| CC(=O)C1(Cl)C=CC(C(F)(F)F)=CC1 | 17.7 ± 1.0 |
| CC(=O)C1=CC=C(C(F)(F)F)C(Cl)C1 | 13.4 ± 1.0 |
| CC(=O)C1=C[C@@H](Cl)[C@H](C(F)(F)F)C=C1 | 15.0 ± 1.0 |